[R]C(C(=O)O)C(=O)O (loss of water): calculated barriers for 6 substituents R (gas phase, no zero-point energy; products apart; closed-shell steps only; lowest routes found)

R = cyclopropyl: O=C(O)C(C(=O)O)C1CC1 → O.O=C=C(C(=O)O)C1CC1

barrier, reaction energy (kcal/mol)
R = ethynyl, 63.2 ± 0.4, 25.8 ± 0.4
R = trifluoromethyl, 70.8 ± 0.8, 28.3 ± 0.8
R = 2-thienyl, 73.3 ± 0.8, 27.3 ± 0.8
R = cyclopropyl, 74.1 ± 0.4, 29.0 ± 0.4
R = aminomethyl, 74.8 ± 0.6, 29.1 ± 0.6
R = ethyl, 75.1 ± 0.4, 29.3 ± 0.4